Retro-[2+1] cycloaddition, calculated (electronic energies, gas phase; products apart; ±0.6 kcal/mol)

reaction energy, barrier in kcal/mol
- O=C1[C@@H]2[C@H](Br)[SiH2]O[C@]12S → SC1=CC(Br)[SiH2]O1.[C-]#[O+]: -28.6, 22.3
- N#CC(=C=O)S/N=C1/CO1 → C=O.[C-]#[N+]SC(=C=O)C#N: 14.5, 33.2
- N=C1NC1CNS → N=CCNS.[C-]#[NH+]: 4.4, 50.2
- O=C(CBr)C1CN1N=S → C=CC(=O)CBr.N#[N+][S-]: -39.2, 18.8